[1,6] hydrogen shift, calculated (gas phase, electronic energies; closed-shell steps only; from a machine-learned potential)

(barrier, reaction energy; eV)
C=C(Cl)C#CN(C)/C=C/C | C/C=[C-]/[N+](C)=C=C=C(C)Cl | 3.34 ± 0.03 | 2.11 ± 0.03
O=C(CN=S)C(=O)[N+]1(O)[BH2-]S1 | O=C(C[NH+]=S)C(=O)[N+]1([O-])[BH2-]S1 | 1.44 ± 0.09 | 0.90 ± 0.09
C=C/C(OCC)=C(\CN)SC | C=[S+][C-](CN)/C(=C/C)OCC | 3.56 ± 0.03 | 1.25 ± 0.03
CP1C/C1=N\C(O)=S | CP1=CC=1/N=C(/O)S | 1.35 ± 0.02 | 0.34 ± 0.02